Partners for O=C(Cl)CC1CC1: lowest calculated barriers found (gas phase, no zero-point energy; reactants and products apart; ±0.7 kcal/mol)

1,3-butadiene: ClC1(CC2CC2)CC=CCO1, barrier 30.0 kcal/mol, ΔE -18.0 kcal/mol
water: Cl.O=C(O)CC1CC1, barrier 21.3 kcal/mol, ΔE -8.5 kcal/mol
phosphine: O=C(CC1CC1)[PH3]Cl, barrier 20.1 kcal/mol, ΔE 9.9 kcal/mol
vinyl alcohol: O=CCC(O)(Cl)CC1CC1, barrier 19.0 kcal/mol, ΔE -17.3 kcal/mol
N,N-dimethylvinylamine: CC(O/C(Cl)=C\C1CC1)N(C)C, barrier 25.1 kcal/mol, ΔE 2.1 kcal/mol
hydroxylamine: Cl.O=C(CC1CC1)NO, barrier 5.2 kcal/mol, ΔE -10.0 kcal/mol